Calculated reaction energies (gas phase, no zero-point energy; reactants and products apart; closed-shell steps only)

Start: CC1(Br)OCCCOC1=O

| product | reaction energy (kJ/mol) |
|---|---|
| Br.C=C1OCCCOC1=O | +83 ± 3 |
| C=CCOC(C)(Br)C(=O)O | +24 ± 3 |
| CC(=O)C(=O)OCCCBr | -30 ± 3 |
| C=C(Br)C(=O)OCCCO | +37 ± 3 |
| C/C(Br)=C(/O)OCCC=O | +80 ± 3 |
| C/C(Br)=C(\O)OCCC=O | +94 ± 3 |


Start: C[C@H](Cl)[C@@]1(C)[C@H](C)[C@H]1O

| product | reaction energy (kJ/mol) |
|---|---|
| C=C([C@H](C)Cl)[C@H](C)CO | -17 ± 3 |
| CC[C@@](C)(C=O)[C@H](C)Cl | -63 ± 3 |
| C=C[C@@](C)(CO)[C@H](C)Cl | -14 ± 3 |
| C/C(=C\O)[C@@H](C)[C@H](C)Cl | -36 ± 3 |
| CC1=C[C@@]1(C)[C@H](C)Cl.O | +135 ± 3 |


Start: C[C@H](Br)[C@H]1N=CC[C@@]12C=N2

| product | reaction energy (kJ/mol) |
|---|---|
| CC(Br)C1=C(C=N)CC=N1 | -124 ± 3 |


Start: C=C([SiH3])C=O.CC(P)ONN

| product | reaction energy (kJ/mol) |
|---|---|
| NNOC(P)CC/C([SiH3])=C\O | -70 ± 3 |


Start: C=C=C=C(Br)C1=CC(=S)O1

| product | reaction energy (kJ/mol) |
|---|---|
| C=C=C=C(Br)C(=O)C=C=S | -75 ± 3 |
| S=C1OC2=C(Br)C#CCC12 | +68 ± 3 |


Start: CC/C(O)=C(\C)C(C)(C)SC

| product | reaction energy (kJ/mol) |
|---|---|
| C=S.CCC(O)C(C)=C(C)C | +139 ± 3 |
| CC.CSC(C)(C)C(C)=C=O | +70 ± 3 |


Start: CCN1C=NC1.S/C=C1\NP1

| product | reaction energy (kJ/mol) |
|---|---|
| CCN1CN2PC(=N)[C@H](S)[C@@H]12 | -220 ± 3 |


Start: CC(C)[C@]1(C)O[C@H]1N

| product | reaction energy (kJ/mol) |
|---|---|
| CC(C)C(C)(O)C=N | -46 ± 2 |
| CC(C)C(C)(O)[C]N | +92 ± 2 |
| CC(C)C(C)(N)C=O | -52 ± 2 |
| C=C(C(C)C)C(N)O | -24 ± 2 |
| CC(C)C(C)C(N)=O | -146 ± 2 |
| CC(C)C(C)OC=N | -52 ± 2 |
| CC=C(C)C.NC=O | -35 ± 2 |


Start: C/C(=C\N)CO.CC1=C(Cl)C1Cl

| product | reaction energy (kJ/mol) |
|---|---|
| C[C@](C=N)(CO)[C@@]1(C)C=C1Cl.Cl | +7 ± 4 |


Start: CB1C(C)=CCPC1C

| product | reaction energy (kJ/mol) |
|---|---|
| C=CPC/C=C(/C)BC | +144 ± 3 |
| CB1[C@H](C)[C@@H]2CP[C@H]1C2 | -49 ± 3 |


Start: C#Cc1nnn(O)c1C.O=C(O)C#CF

| product | reaction energy (kJ/mol) |
|---|---|
| Cc1c(C2=CC(F)=C=C(O)O2)nnn1O | -198 ± 4 |
| C=C(OC(=O)C#CF)c1nnn(O)c1C | -114 ± 4 |


Start: C=C(O)C1=C(C#N)C1

| product | reaction energy (kJ/mol) |
|---|---|
| C/C(C#N)=C1/CC1=O | -35 ± 3 |
| C=C1O/C1=C(\C)C#N | -4 ± 3 |
| C=C([O-])C1=C(C#[NH+])C1 | +227 ± 9 |
| C/C(O)=C1C=C\1C#N | +54 ± 3 |
| C/C(O)=C1C=C/1C#N | +56 ± 3 |
| C=C(O)C1=CC1=C=N | +155 ± 3 |